Calculated relative energies of isomers, eV (electronic energies, gas phase; best shapes found; machine-learned potential, ±0.03 eV)

CC1OC(N=C=O)=NS1  0.00
O=C=NC1=NSCCO1  0.09
C/C=[S+]\N=C(/[O-])N=C=O  0.57
C=CO/C(N=C=O)=N\S  1.02
CC1=S=NC(N=C=O)O1  1.17
CC1(N=C=O)N=S=CO1  1.22